Lowest calculated barriers found (gas phase, no zero-point energy; reactants and products apart; closed-shell steps only)

Reactions of O=C[C@H]1CC[C@H]1Cl
- O/C=C\C/C=C/Cl: barrier 57 ± 2 kcal/mol   ΔE = 6 ± 1 kcal/mol
- C=CC(Cl)/C=C\O: barrier 65 ± 2 kcal/mol   ΔE = 5 ± 1 kcal/mol


Reactions of CC1(C)SN[SiH2]C1=S
- CC1(C)S[NH+]=[SiH]C1[S-]: barrier 51 ± 1 kcal/mol   ΔE = 45 ± 2 kcal/mol  ([1,2] hydrogen shift)
- CC1(C)[SH+]N[SiH]=C1[S-]: barrier 53 ± 1 kcal/mol   ΔE = 52 ± 1 kcal/mol  (hydrogen shift)
- CC1(C)SN[SiH]=C1S: barrier 61 ± 1 kcal/mol   ΔE = 27 ± 1 kcal/mol  ([1,3] hydrogen shift)
- CC1(C)SN2[SiH2]C21S: barrier 72 ± 1 kcal/mol   ΔE = 43 ± 1 kcal/mol


Reactions of CN(C)C(O)=S.COC=C=C=O
- CO[C@H]1C(=O)[C@@H]1SC(=O)N(C)C: barrier 28 ± 1 kcal/mol   ΔE = -1 ± 1 kcal/mol
- COC(C#CO)OC(=S)N(C)C: barrier 51 ± 1 kcal/mol   ΔE = 16 ± 1 kcal/mol  (addition)


Reactions of C=CC(=O)/C(CF)=N/O
- C=CC(=O)C(=C)N=O.F: barrier 43 ± 1 kcal/mol   ΔE = 27 ± 1 kcal/mol  (loss of hydrogen fluoride)
- C=CC(=O)C(CF)N=O: barrier 78 ± 1 kcal/mol   ΔE = 18 ± 1 kcal/mol  ([1,3] hydrogen shift)
- C=C/C(O)=C(/CF)N=O: barrier 81 ± 1 kcal/mol   ΔE = 13 ± 1 kcal/mol  ([1,5] hydrogen shift)


Reactions of PCC12CN1CO2
- C=NCC(=O)CP: barrier 21 ± 1 kcal/mol   ΔE = -34 ± 1 kcal/mol
- C=O.PCC1=NC1: barrier 52 ± 1 kcal/mol   ΔE = 11 ± 1 kcal/mol  (retro-[2+2] cycloaddition)


Reactions of C=C(N)O/C(N)=C\CC
- C=C([NH-])OC(=[NH2+])CCC: barrier 36 ± 1 kcal/mol   ΔE = 28 ± 1 kcal/mol  ([1,5] hydrogen shift)
- CC(N)=O.CCC=C=N: barrier 37 ± 1 kcal/mol   ΔE = -2 ± 1 kcal/mol
- C=C=N.CCCC(N)=O: barrier 38 ± 1 kcal/mol   ΔE = -2 ± 1 kcal/mol
- C/C=C/[C@]1(N)O[C@@]1(C)N: barrier 49 ± 1 kcal/mol   ΔE = 1 ± 1 kcal/mol
- CC/C=C(/N)OC(C)=N: barrier 59 ± 1 kcal/mol   ΔE = -12 ± 1 kcal/mol  ([1,3] hydrogen shift)
- C=C(N)OC(=N)CCC: barrier 61 ± 1 kcal/mol   ΔE = -11 ± 1 kcal/mol  ([1,3] hydrogen shift)